Calculated reactions, lowest barriers found (gas phase, electronic energies; relative to the pair in contact; products in contact; ±0.5 kcal/mol)

**C=C[O-].N#CC=N**

| product | barrier (kcal/mol) | reaction energy (kcal/mol) | kind |
|---|---|---|---|
| C#N.C=CO.[C-]#N | 12.2 | -11.4 | loss of cyanide |
| N#C[CH-]NCC=O | 18.9 | 6.6 | addition |